Calculated reaction energies (gas phase, electronic energies; products apart; ±0.6 kcal/mol)

Reactions of CC(F)C1=C(CN)S1
1. CC(F)C1=C([S-])C[NH2+]1; reaction energy -3.7 kcal/mol  ([1,4] shift of a group)
2. CC(F)C(=S)/C=C/N; reaction energy -42.3 kcal/mol
3. CC(F)C(=C=S)CN; reaction energy -26.5 kcal/mol
4. C/C=C1\S\C1=C\N.F; reaction energy -5.7 kcal/mol  (loss of hydrogen fluoride)
5. NC/C(S)=C1/CC1F; reaction energy -6.2 kcal/mol
6. C=CC1=C(CN)S1.F; reaction energy 8.0 kcal/mol  (loss of hydrogen fluoride)

Reactions of CP[C@@H](C)[C@@H](O)Cl
1. CPC(C)C=O.Cl; reaction energy 9.6 kcal/mol  (loss of hydrogen chloride)
2. CP/C(C)=C\O.Cl; reaction energy 15.0 kcal/mol  (loss of hydrogen chloride)
3. CP/C(C)=C/Cl.O; reaction energy 14.3 kcal/mol  (loss of water)
4. C/C=C/Cl.CPO; reaction energy 11.8 kcal/mol
5. CCPC.O=CCl; reaction energy 13.6 kcal/mol

Reactions of COC(S)P(C)SC
1. CO.CSP(C)C=S; reaction energy 15.8 kcal/mol  (loss of methanol)
2. COC(C)P(S)SC; reaction energy -8.7 kcal/mol

Reactions of N=C1SCNP/C1=C/F
1. C=NP/C(=C/F)C(N)=S; reaction energy 4.6 kcal/mol
2. C=NP/C(=C/F)C(=N)S; reaction energy 18.3 kcal/mol
3. F/C=C1/PNCNC1=S; reaction energy -4.8 kcal/mol  ([1,3] shift of a group)
4. C=[NH+]P/C(=C/F)C(=N)[S-]; reaction energy 38.7 kcal/mol  (ring opening)
5. N=C=C(CF)PNC=S; reaction energy 7.6 kcal/mol
6. N#C/C(=C\F)PNCS; reaction energy 1.8 kcal/mol
7. N=C1SCNP2[C@@H](F)[C@H]12; reaction energy 1.3 kcal/mol
8. N=C1SCN2PC12CF; reaction energy 4.7 kcal/mol